Hydrogen shift: 12 computed examples (electronic energies, gas phase; closed-shell steps only; ±0.6 kcal/mol)

(barrier; kcal/mol)
C1NN2CSC1C2 → [CH-]1SC2C[NH2+]N1C2: 65.9
CC1NNCC1=O → CC1=C([O-])C[NH2+]N1: 59.1
SC1(S)SCCC2(BOC2)S1 → SC1(S)SCCC2([BH2-][O+]=C2)S1: 59.4
CC1OBN=CO1 → CC1=[O+]C=N[BH2-]O1: 46.9
O=C(F)C1=C(Cl)CCNS1 → [O-]/C(F)=C1/S[NH2+]CC=C1Cl: 65.7
COC1=CC(P)NN1 → COC1=[NH+][N-]C(P)C1: 55.9
CC(C)(F)N1CCC1(C)C → CC(C)(F)[NH+]1C[CH-]C1(C)C: 84.0
B1CC=C=CN1 → [BH2-]1CC#CC=[NH+]1: 51.0
C=C1CNC(C)CS1 → C=C1C[NH2+]C(C)[CH-]S1: 67.9
O=C1[C@H]2CN[C@H](C2)[C@H]1O → O=C1[C@H](O)[C@H]2[CH-][C@@H]1C[NH2+]2: 72.5
C=C(Br)[C@]12C[C@H](C[C@H]1C)O2 → C=C(Br)[C@]12[CH-][C@H](C[C@H]1C)[OH+]2: 83.0
CSC1=CNCS1 → CSC1[CH-][NH+]=CS1: 62.7